Calculated reaction energies (gas phase, no zero-point energy; products in contact)

**C=C(C)CC(=O)[O-]**

| product | reaction energy (kJ/mol) |
|---|---|
| C=C(C)/C=C(\[O-])O | 53 ± 1 |
| [CH-]=C(C)CC(=O)O | 203 ± 1 |
| C=C([O-])O.C=C=C | 248 ± 1 |
| C#CC.C=C([O-])O | 240 ± 1 |

---

**C#CCC(=O)[O-]**

| product | reaction energy (kJ/mol) |
|---|---|
| O=C1C[C-]=CO1 | 88 ± 1 |
| C=C=CC(=O)[O-] | -6 ± 1 |
| C#C/C=C(\[O-])O | 45 ± 1 |

---

**O=C([O-])CBr**

| product | reaction energy (kJ/mol) |
|---|---|
| O=C1CO1.[Br-] | 70 ± 2 |
| [O-]/C(O)=C\Br | 100 ± 1 |
| C=O.[Br-].[C-]#[O+] | 41 ± 2 |

---

**O=CCC(=O)[O-]**

| product | reaction energy (kJ/mol) |
|---|---|
| C=COC(=O)[O-] | 9 ± 1 |
| C=C([O-])OC=O | 61 ± 1 |
| O=C(O)/C=C/[O-] | 5 ± 1 |
| O=C/C=C(/[O-])O | -30 ± 1 |

---

**O=C([O-])Cc1ccc(Cl)cc1**

| product | reaction energy (kJ/mol) |
|---|---|
| [O-]/C(O)=C\c1ccc(Cl)cc1 | 31 ± 3 |
| C=C([O-])Oc1ccc(Cl)cc1 | 129 ± 3 |
| O=C(O)Cc1c[c-]c(Cl)cc1 | 172 ± 3 |
| C#C/C=C\C1=COC(=O)C1.[Cl-] | 203 ± 3 |
| O=C1C/C(=C/C=[C-]/Cl)C=CO1 | 307 ± 3 |

---

**CC#CCC(=O)[O-]**

| product | reaction energy (kJ/mol) |
|---|---|
| CC1=[C-]CC(=O)O1 | 80 ± 1 |
| [CH2-]C#CCC(=O)O | 109 ± 1 |
| CC#C/C=C(\[O-])O | 52 ± 1 |